Calculated barriers for different R in [R]C1CC(=O)NC1=O ([1,3] hydrogen shift) (gas phase, electronic energies; closed-shell steps only; lowest routes found; machine-learned potential)

R = cyclopropyl: O=C1CC(C2CC2)C(=O)N1 → O=C1CC(C2CC2)C(O)=N1

| R | barrier (kcal/mol) | reaction energy (kcal/mol) |
|---|---|---|
| tert-butyl | 53.2 ± 0.8 | 17.0 ± 0.8 |
| trimethylsilyl | 53.4 ± 0.8 | 16.8 ± 0.8 |
| cyclobutyl | 53.8 ± 0.8 | 16.4 ± 0.8 |
| silyl | 54.0 ± 0.6 | 16.6 ± 0.6 |
| cyclopropyl | 54.1 ± 0.7 | 16.2 ± 0.7 |
| isopropyl | 54.1 ± 0.7 | 16.6 ± 0.7 |
| dimethylamino | 54.2 ± 0.7 | 16.7 ± 0.7 |
| 4-fluorophenyl | 54.2 ± 1.0 | 15.8 ± 1.0 |
| H | 54.3 ± 0.5 | 16.2 ± 0.5 |
| 4-chlorophenyl | 54.3 ± 1.0 | 15.8 ± 1.0 |
| ethyl | 54.4 ± 0.7 | 16.6 ± 0.6 |
| 2-thienyl | 54.4 ± 0.8 | 16.0 ± 0.8 |
| methyl | 54.5 ± 0.6 | 16.6 ± 0.6 |
| isopropenyl | 54.5 ± 0.7 | 16.1 ± 0.7 |
| 4-pyridyl | 54.6 ± 0.9 | 15.7 ± 0.9 |
| propynyl | 54.7 ± 0.7 | 16.1 ± 0.7 |
| vinyl | 54.8 ± 0.7 | 16.5 ± 0.6 |
| methoxy | 54.8 ± 0.6 | 16.9 ± 0.6 |
| 2-furyl | 54.8 ± 0.8 | 16.3 ± 0.8 |
| methylthio | 54.9 ± 0.6 | 17.0 ± 0.6 |
| dimethylphosphino | 54.9 ± 0.7 | 17.7 ± 0.7 |
| phenoxy | 54.9 ± 1.0 | 15.9 ± 1.0 |
| allyl | 55.2 ± 0.7 | 17.0 ± 0.7 |
| bromo | 55.3 ± 0.6 | 15.9 ± 0.6 |
| trifluoromethyl | 55.3 ± 0.8 | 16.2 ± 0.8 |
| 2-hydroxyethyl | 55.4 ± 0.7 | 17.6 ± 0.7 |
| oxiranyl | 55.4 ± 0.7 | 17.1 ± 0.7 |
| chloro | 55.4 ± 0.6 | 15.8 ± 0.6 |
| propargyl | 55.4 ± 0.7 | 16.8 ± 0.7 |
| methoxycarbonyl | 55.4 ± 0.8 | 16.8 ± 0.8 |
| 2-oxopropyl | 55.4 ± 0.8 | 17.7 ± 0.8 |
| amino | 55.4 ± 0.6 | 17.1 ± 0.6 |
| aminomethyl | 55.5 ± 0.7 | 17.8 ± 0.6 |
| hydroxymethyl | 55.5 ± 0.6 | 18.2 ± 0.6 |
| methylsulfinyl | 55.5 ± 0.7 | 17.4 ± 0.7 |
| mercapto | 55.5 ± 0.6 | 16.8 ± 0.6 |
| fluoro | 55.5 ± 0.6 | 15.6 ± 0.6 |
| fluoromethyl | 55.5 ± 0.7 | 17.1 ± 0.6 |
| chloromethyl | 55.5 ± 0.6 | 17.1 ± 0.6 |
| methoxymethyl | 55.6 ± 0.7 | 17.2 ± 0.7 |
| acetyl | 55.7 ± 0.7 | 18.1 ± 0.7 |
| carboxymethyl | 55.7 ± 0.8 | 17.7 ± 0.8 |
| trifluoromethoxy | 55.9 ± 0.9 | 15.9 ± 0.8 |
| cyano | 56.0 ± 0.6 | 16.1 ± 0.6 |
| difluoromethyl | 56.0 ± 0.7 | 17.4 ± 0.7 |
| formyl | 56.1 ± 0.7 | 17.7 ± 0.6 |
| acetoxy | 56.1 ± 0.8 | 16.9 ± 0.8 |
| dihydroxyboryl | 56.1 ± 0.7 | 19.6 ± 0.7 |
| carboxy | 56.3 ± 0.7 | 17.6 ± 0.7 |
| carbamoyl | 56.6 ± 0.7 | 19.8 ± 0.7 |
| hydroxy | 56.7 ± 0.6 | 17.7 ± 0.6 |
| acetamido | 56.9 ± 0.8 | 18.6 ± 0.8 |
| cyanomethyl | 57.5 ± 0.7 | 17.3 ± 0.7 |
| methylsulfonyl | 58.8 ± 0.8 | 18.4 ± 0.8 |